Isomers by computed energy, kcal/mol (electronic energies, gas phase; best shapes found; machine-learned potential)

isomer,energy
C[C@@H]1CCCC[C@]1(C)F,0.0
C=CCC(C)C(C)(C)F,21.9 ± 0.6
CC(C1CC1)C(C)(C)F,27.8 ± 0.6

isomer,energy
C=NCNC(N)F,0.0
CN1CNC(F)N1,12.3 ± 0.5
CN(CN)/N=C\F,20.6 ± 0.5
CN(N)C/N=C\F,22.6 ± 0.5
C=NC(F)NNC,25.2 ± 0.5

isomer,energy
C/C=C1/CCNS1,0.0
C=C1SNCC1C,0.7 ± 0.5
C=NSC(=C)CC,15.0 ± 0.5

isomer,energy
C=C(C)C(C)C=O,0.0
C[C@@H]1[C@@H]2OC[C@]12C,33.0 ± 0.3
C[C@@H]1[C]OC[C@@H]1C,40.1 ± 0.3

isomer,energy
COC(=O)C(C)=C=CC=O,0.0
COC(=O)C(C)=C=C=CO,16.6 ± 0.4
COC(O)C#CC(C)=C=O,35.0 ± 0.4

isomer,energy
CCCC(=C=O)CC,0.0
CCCC#COCC,36.6 ± 0.3
CC/C=C/[C]OCC,51.6 ± 0.3